Computed reactant, transition state and product (gas phase, electronic energies; ±0.8 kcal/mol)

C[O-].Nc1ccc(C2CO2)cc1 → COCC([O-])c1ccc(N)cc1

Start (Å)
C 0.420 2.322 -1.534
O 1.437 1.468 -2.059
C 0.885 1.177 -0.748
C 0.067 -0.057 -0.652
C -0.136 -0.622 0.611
C -0.910 -1.769 0.735
C -1.478 -2.378 -0.385
N -2.299 -3.524 -0.240
C -1.266 -1.817 -1.642
C -0.496 -0.665 -1.771
H -0.537 2.253 -2.043
H 0.748 3.319 -1.267
H 1.523 1.351 0.123
H 0.339 -0.126 1.463
H -1.068 -2.208 1.713
H -2.259 -4.118 -1.055
H -2.041 -4.063 0.572
H -1.699 -2.286 -2.518
H -0.307 -0.244 -2.751
C 1.835 2.410 2.690
O 1.639 1.192 2.125
H 2.900 2.635 2.944
H 1.519 3.272 2.046
H 1.284 2.568 3.649

Saddle point (Å), 10.7 kcal/mol above the start
C 0.745 2.108 -0.558
O 1.490 1.349 -1.908
C 1.354 0.805 -0.623
C 0.495 -0.415 -0.495
C 0.124 -0.899 0.761
C -0.640 -2.053 0.874
C -1.058 -2.742 -0.266
N -1.874 -3.895 -0.149
C -0.716 -2.241 -1.518
C 0.055 -1.087 -1.627
H -0.284 2.218 -0.839
H 1.359 2.971 -0.378
H 2.289 0.694 -0.064
H 0.410 -0.335 1.640
H -0.932 -2.420 1.851
H -1.772 -4.506 -0.946
H -1.672 -4.415 0.690
H -1.059 -2.755 -2.410
H 0.325 -0.680 -2.592
C 0.291 3.679 1.713
O 0.063 2.365 1.437
H 1.374 3.948 1.786
H -0.120 4.384 0.949
H -0.153 4.013 2.674

Product (Å), -23.3 kcal/mol from the start
C 1.011 2.108 -0.183
O 2.019 0.936 -1.953
C 1.626 0.786 -0.680
C 0.608 -0.352 -0.478
C 0.190 -0.817 0.769
C -0.723 -1.862 0.881
C -1.238 -2.473 -0.261
N -2.203 -3.514 -0.151
C -0.824 -2.017 -1.509
C 0.089 -0.972 -1.611
H 0.084 2.293 -0.741
H 1.727 2.902 -0.422
H 2.452 0.560 0.045
H 0.585 -0.353 1.663
H -1.040 -2.210 1.860
H -2.148 -4.144 -0.937
H -2.070 -4.047 0.697
H -1.215 -2.494 -2.403
H 0.461 -0.601 -2.559
C 0.120 3.316 1.604
O 0.734 2.123 1.223
H 0.756 4.185 1.389
H -0.835 3.462 1.083
H -0.068 3.274 2.677

Bond lengths, start to saddle to product (Å; atoms in order): C1–O2 1.43, 1.72, 2.35; C1–O21 4.02, 2.12, 1.43


C[C@H]1O[C@H](C)C1=CS → C/C=C(\C=S)C(C)O

Start (Å)
C -2.380 -0.420 -0.698
C -1.085 0.350 -0.672
O -0.936 1.151 0.534
C 0.304 0.486 0.897
C 1.467 1.448 0.938
C 0.171 -0.401 -0.313
C 0.826 -1.437 -0.819
S 2.257 -2.192 -0.137
H -2.467 -1.044 0.190
H -2.418 -1.058 -1.582
H -3.224 0.267 -0.731
H -0.994 0.985 -1.558
H 0.193 -0.034 1.853
H 2.395 0.926 1.174
H 1.582 1.943 -0.024
H 1.291 2.203 1.703
H 0.495 -1.914 -1.733
H 2.299 -1.462 0.982

Saddle point (Å), 65.3 kcal/mol above the start
C -1.894 -0.829 -0.791
C -0.776 0.114 -0.474
O -0.437 0.143 1.038
C 0.985 0.531 0.599
C 1.139 2.023 0.515
C 0.703 -0.248 -0.657
C 0.860 -1.620 -0.563
S 1.061 -2.345 0.988
H -1.697 -1.829 -0.414
H -2.007 -0.879 -1.874
H -2.827 -0.460 -0.369
H -1.044 1.145 -0.697
H 1.680 0.083 1.303
H 2.168 2.229 0.225
H 0.486 2.479 -0.224
H 0.958 2.480 1.485
H 0.472 -2.244 -1.362
H -0.057 -0.979 1.276

Product (Å), -12.5 kcal/mol from the start
C -1.680 -0.784 -1.815
C -1.091 -0.087 -0.634
O -0.628 1.228 1.763
C 0.454 0.476 1.227
C 1.495 1.486 0.784
C 0.015 -0.407 0.073
C 0.825 -1.561 -0.267
S 2.210 -2.018 0.461
H -1.219 -1.740 -2.043
H -1.591 -0.147 -2.697
H -2.746 -0.947 -1.655
H -1.616 0.805 -0.310
H 0.885 -0.164 1.999
H 2.350 0.979 0.344
H 1.057 2.156 0.045
H 1.831 2.072 1.637
H 0.462 -2.168 -1.091
H -1.236 0.618 2.185

Changing bonds at start, saddle and product (Å; atoms numbered as listed): C2–O3 1.45, 1.55, 2.77; S8–H18 1.34, 1.79, 4.67; O3–H18 4.18, 1.21, 0.96


CC1C=C(CS)C(O)(O)CC1 → CC1C=C(CS)C(=O)CC1.O (loss of water)

Start (Å)
C 1.904 -0.567 1.981
C 0.544 0.104 1.782
C 0.551 0.972 0.558
C -0.078 0.693 -0.588
C -0.129 1.705 -1.696
S 0.983 1.237 -3.079
C -0.872 -0.586 -0.771
O -0.549 -1.274 -1.954
O -2.228 -0.165 -0.819
C -0.636 -1.581 0.354
C -0.607 -0.898 1.710
H 1.920 -1.132 2.913
H 2.128 -1.247 1.161
H 2.702 0.176 2.020
H 0.375 0.761 2.641
H 1.103 1.906 0.625
H -1.144 1.766 -2.082
H 0.174 2.679 -1.323
H 0.438 2.043 -3.996
H -0.359 -0.644 -2.659
H -2.725 -0.917 -1.156
H 0.308 -2.087 0.157
H -1.423 -2.336 0.304
H -0.510 -1.636 2.506
H -1.552 -0.372 1.861

Saddle point (Å), 41.7 kcal/mol above the start
C 1.965 -0.594 1.911
C 0.605 0.103 1.809
C 0.555 0.987 0.596
C -0.160 0.736 -0.508
C -0.252 1.733 -1.622
S 0.870 1.247 -2.990
C -1.043 -0.481 -0.585
O -0.784 -1.263 -2.044
O -2.316 -0.249 -0.876
C -0.713 -1.541 0.442
C -0.565 -0.881 1.807
H 2.033 -1.162 2.838
H 2.119 -1.277 1.077
H 2.776 0.134 1.898
H 0.507 0.752 2.684
H 1.126 1.909 0.639
H -1.272 1.756 -1.999
H 0.034 2.722 -1.276
H 0.199 1.842 -3.983
H -0.275 -0.684 -2.642
H -1.880 -0.891 -1.941
H 0.213 -2.040 0.161
H -1.518 -2.273 0.432
H -0.417 -1.638 2.578
H -1.488 -0.348 2.043

Product (Å), -2.0 kcal/mol from the start
C 1.940 -0.732 1.548
C 0.683 0.099 1.825
C 0.493 1.099 0.726
C -0.399 0.981 -0.270
C -0.497 1.978 -1.382
S 0.663 1.473 -2.703
C -1.295 -0.202 -0.346
O 0.052 -1.959 -2.551
O -2.146 -0.287 -1.213
C -1.062 -1.302 0.657
C -0.565 -0.766 1.993
H 2.139 -1.412 2.376
H 1.828 -1.317 0.636
H 2.811 -0.088 1.422
H 0.850 0.651 2.754
H 1.162 1.955 0.723
H -1.503 1.976 -1.791
H -0.231 2.974 -1.037
H 0.006 2.018 -3.732
H 0.316 -1.063 -2.786
H -0.904 -1.891 -2.482
H -0.324 -1.967 0.201
H -1.987 -1.866 0.757
H -0.356 -1.591 2.675
H -1.352 -0.163 2.450

Bond lengths, start to saddle to product (Å; atoms in order): C7–O8 1.41, 1.68, 3.12; O9–H21 0.96, 1.32, 2.39; O8–H21 2.35, 1.16, 0.96